Calculated reactions, lowest barriers found (gas phase, electronic energies; products apart; machine-learned potential)

{"reactant": "C=CC(OC=N)S(C)(=O)=O", "reactions_kj_mol": [{"product": "C/C=C/S(C)(=O)=O.N=C=O", "reaction_energy": -53, "barrier": 226, "error": 3, "type": "loss of isocyanic acid"}, {"product": "C=CC1OC(N)OS1(=C)=O", "reaction_energy": 174, "barrier": 235, "error": 3}, {"product": "C=C=CS(C)(=O)=O.NC=O", "reaction_energy": 59, "barrier": 262, "error": 3}, {"product": "C=CC(OC=N)S(=C)(=O)O", "reaction_energy": 179, "barrier": 267, "error": 3, "type": "[1,3] hydrogen shift"}, {"product": "C=CC(OC=N)=S(C)(=O)O", "reaction_energy": 167, "barrier": 273, "error": 3, "type": "[1,3] hydrogen shift"}]}


{"reactant": "C=CC(Br)OC=N", "reactions_kj_mol": [{"product": "N=CO/C=C\\CBr", "reaction_energy": -7, "barrier": 172, "error": 9, "type": "[1,3] shift of a group"}, {"product": "O=CNC/C=C\\Br", "reaction_energy": -64, "barrier": 173, "error": 2, "type": "[3,3] sigmatropic shift"}, {"product": "O=CNC/C=C/Br", "reaction_energy": -61, "barrier": 177, "error": 2, "type": "[3,3] sigmatropic shift"}, {"product": "Br.C=C=COC=N", "reaction_energy": 145, "barrier": 226, "error": 2, "type": "loss of hydrogen bromide"}, {"product": "C/C=C\\Br.N=C=O", "reaction_energy": -42, "barrier": 235, "error": 2, "type": "loss of isocyanic acid"}, {"product": "C=CC(Br)NC=O", "reaction_energy": -68, "barrier": 243, "error": 2, "type": "[1,3] shift of a group"}, {"product": "C[C@@H]1N=CO[C@@H]1Br", "reaction_energy": -71, "barrier": 256, "error": 2}, {"product": "C=C=COC(N)Br", "reaction_energy": 99, "barrier": 274, "error": 2}]}